Easiest reactions found, calculated (gas phase, no zero-point energy; products apart; closed-shell steps only; machine-learned potential)

reaction, barrier, reaction energy (eV)
CC1=C[C@@](C)([C@H](C)O)C1>>C=C(C)/C=C(/C)C(C)O  1.73 ± 0.02  -0.16 ± 0.02
CC1=C[C@@](C)([C@H](C)O)C1>>C[C@@H]1O[C@@H]2[C@@H](C)C[C@]12C  3.05 ± 0.02  0.34 ± 0.02
CC1=C[C@@](C)([C@H](C)O)C1>>CC1=CC(C)C1.CC=O  3.85 ± 0.02  0.73 ± 0.02
BC(C)CCCO>>CBCCCCO  1.76 ± 0.02  -0.59 ± 0.02
BC(C)CCCO>>CCBCCCO  1.84 ± 0.02  -0.50 ± 0.02
BC(C)CCCO>>BC(C)CC=C.O  3.11 ± 0.02  0.47 ± 0.02
BC(C)CCCO>>BC(C)CC.C=O  4.03 ± 0.02  0.78 ± 0.02
C/N=C(/O)C(Cl)=C=S>>C=N/C(O)=C(/Cl)C=S  0.92 ± 0.03  -0.35 ± 0.02
C/N=C(/O)C(Cl)=C=S>>CNC(=O)C(Cl)=C=S  1.35 ± 0.02  -0.76 ± 0.02
C/N=C(/O)C(Cl)=C=S>>C=NC1(O)C(S)=C1Cl  2.21 ± 0.03  1.35 ± 0.02
C/N=C(/O)C(Cl)=C=S>>C=NC(O)=C=C=S.Cl  2.67 ± 0.09  0.90 ± 0.02
CC(=O)O/C=C(\C#N)C1CC1>>C=C/C=C(/C#N)COC(C)=O  2.78 ± 0.09  -0.37 ± 0.03